Loss of chloride, calculated (gas phase, electronic energies; products in contact; closed-shell steps only; machine-learned potential)

(barrier, reaction energy; kJ/mol)
COCC(Cl)C[O-] | COCC1CO1.[Cl-] | 34 ± 2 | -71 ± 2
C=N[C@@H](ONC)[C@H](Cl)PS | C=N/C(=C/PS)O[NH2+]C.[Cl-] | 230 ± 3 | 163 ± 3
[O-]CC(Cl)CCl | C=C(Cl)CO.[Cl-] | 135 ± 2 | -138 ± 2
[O-]CC(Cl)OC(F)(F)F | FC(F)(F)OC1CO1.[Cl-] | 190 ± 3 | -71 ± 3
CN(C)C(Cl)C[O-] | C/N=C\COC.[Cl-] | 265 ± 2 | -106 ± 2
[O-]CC(Cl)c1ccc(F)cc1 | Fc1ccc(C2CO2)cc1.[Cl-] | 171 ± 9 | -78 ± 3
[O-]CC(Cl)C(F)F | OCC=C(F)F.[Cl-] | 85 ± 2 | -70 ± 2
[O-]CC(Cl)c1ccc(C(F)(F)F)cc1 | FC(F)(F)c1ccc(C2CO2)cc1.[Cl-] | 19 ± 4 | -75 ± 4
N#CCC(Cl)C[O-] | C=CCOC#N.[Cl-] | 122 ± 2 | -25 ± 2
[O-]CC(Cl)CCl | ClCC1CO1.[Cl-] | 40 ± 2 | -62 ± 2